Computed reactant, transition state and product (gas phase, electronic energies; machine-learned potential, ±0.7 kcal/mol)

CC(C)(F)COCO → C=O.CC(C)(F)CO (loss of formaldehyde)

Start (Å)
C -1.7 0.5 0.8
C -0.8 0.2 -0.4
C -1.6 -0.2 -1.6
F -0.2 1.4 -0.7
C 0.3 -0.7 -0.0
O 1.0 -0.3 1.1
C 2.4 -0.3 1.0
O 2.8 0.5 -0.0
H -2.5 1.3 0.5
H -2.2 -0.4 1.1
H -1.2 0.9 1.6
H -2.1 -1.1 -1.4
H -2.3 0.5 -1.9
H -0.9 -0.5 -2.4
H 1.0 -0.8 -0.9
H -0.2 -1.7 0.2
H 2.7 -1.3 0.7
H 2.7 -0.0 2.0
H 2.4 1.4 0.1

Saddle point (Å), 48.0 kcal/mol above the start
C -1.7 0.8 0.7
C -0.8 0.3 -0.5
C -1.7 -0.3 -1.6
F -0.2 1.5 -1.1
C 0.3 -0.6 -0.1
O 1.1 0.0 0.9
C 2.6 -0.5 1.1
O 3.1 0.6 0.6
H -2.5 1.4 0.3
H -2.1 -0.1 1.1
H -1.1 1.3 1.4
H -2.2 -1.2 -1.2
H -2.4 0.4 -2.0
H -1.0 -0.6 -2.4
H 0.9 -0.8 -1.0
H -0.1 -1.5 0.2
H 2.7 -1.4 0.4
H 2.7 -0.8 2.1
H 1.8 0.8 0.6

Product (Å), 12.5 kcal/mol from the start
C -1.9 0.8 0.6
C -1.1 0.3 -0.5
C -1.8 -0.3 -1.6
F -0.4 1.5 -1.0
C 0.1 -0.6 -0.1
O 0.9 0.0 0.9
C 3.7 -0.6 1.1
O 4.2 0.4 0.7
H -2.7 1.5 0.3
H -2.4 -0.1 1.1
H -1.3 1.2 1.4
H -2.4 -1.2 -1.3
H -2.6 0.5 -2.0
H -1.2 -0.5 -2.5
H 0.7 -0.9 -1.0
H -0.3 -1.5 0.4
H 3.4 -1.4 0.5
H 3.4 -0.7 2.2
H 1.2 0.8 0.5

Bond lengths, start to saddle to product (Å; atoms in order): O6-C7 1.40, 1.65, 2.80; O8-H19 0.96, 1.35, 2.98; O6-H19 2.44, 1.16, 0.96


CCC/C(C(C)=O)=C(\S)OC → CCC/C(C(C)=O)=C(\[S-])[OH+]C ([1,3] hydrogen shift)

Start (Å)
C -2.4 -2.4 -0.1
C -1.1 -1.6 0.2
C -1.1 -0.3 -0.5
C 0.1 0.6 -0.2
C 0.1 1.3 1.1
C -1.2 1.8 1.6
O 1.2 1.4 1.8
C 1.2 0.6 -1.0
S 1.3 -0.4 -2.5
O 2.2 1.4 -0.8
C 3.4 0.8 -0.3
H -2.4 -3.4 0.4
H -3.3 -1.9 0.2
H -2.5 -2.6 -1.1
H -1.1 -1.4 1.3
H -0.3 -2.2 -0.0
H -2.0 0.3 -0.2
H -1.2 -0.4 -1.6
H -1.8 1.0 2.0
H -1.7 2.4 0.9
H -0.9 2.5 2.5
H 2.1 0.5 -3.1
H 3.2 0.4 0.7
H 4.2 1.6 -0.3
H 3.7 -0.0 -0.9

Saddle point (Å), 32.6 kcal/mol above the start
C -2.4 -2.4 -0.1
C -1.1 -1.6 0.2
C -1.1 -0.2 -0.5
C 0.1 0.6 -0.3
C 0.2 1.4 1.0
C -1.1 1.7 1.7
O 1.2 1.9 1.3
C 1.1 0.6 -1.2
S 1.2 -0.1 -2.8
O 2.3 1.3 -1.1
C 3.3 0.7 -0.2
H -2.4 -3.3 0.4
H -3.3 -1.8 0.3
H -2.5 -2.6 -1.1
H -1.0 -1.4 1.3
H -0.3 -2.1 -0.2
H -2.0 0.3 -0.3
H -1.2 -0.4 -1.6
H -1.6 0.7 2.0
H -1.8 2.2 1.1
H -0.9 2.2 2.6
H 2.5 0.9 -2.2
H 2.9 0.7 0.8
H 4.2 1.2 -0.3
H 3.4 -0.4 -0.6

Product (Å), 26.6 kcal/mol from the start
C -2.4 -2.4 -0.1
C -1.2 -1.6 0.1
C -1.2 -0.2 -0.5
C 0.1 0.6 -0.3
C 0.2 1.4 0.9
C -1.1 1.7 1.7
O 1.2 1.9 1.3
C 1.0 0.5 -1.3
S 1.2 -0.3 -2.7
O 2.3 1.3 -1.0
C 3.3 0.6 -0.2
H -2.4 -3.3 0.4
H -3.3 -1.8 0.2
H -2.6 -2.5 -1.2
H -1.0 -1.4 1.2
H -0.3 -2.1 -0.2
H -2.1 0.4 -0.2
H -1.3 -0.3 -1.6
H -1.5 0.7 2.0
H -1.8 2.2 1.1
H -0.8 2.3 2.6
H 2.7 1.2 -1.9
H 2.9 0.6 0.8
H 4.2 1.1 -0.3
H 3.4 -0.4 -0.6

Bond lengths, start to saddle to product (Å; atoms in order): S9-H22 1.34, 1.70, 2.28; O10-H22 2.50, 1.20, 0.98